Computed reactions and their energies (electronic energies, gas phase; relative to separate molecules; products apart, ions in contact; machine-learned potential, ±0.7 kcal/mol)

CN(C)C1=N[CH:1](C)[NH:2]1 → CN(C)C(/N=[CH:1]/C)=[NH:2] (ring opening): broken C1–N2; energy change -9.4 kcal/mol

CN(C)C1=N[CH:1](C)[NH:2]1 → CN(C)C(/N=[CH:1]\C)=[NH:2] (ring opening): broken C1–N2; energy change -8.5 kcal/mol

CN(C)[C:3]1=[N:2][CH:1](C)[NH:4]1 → CN(C)[C:3]#[N:2].C[CH:1]=[NH:4] (retro-[2+2] cycloaddition): broken C1–N2, C3–N4; energy change 9.5 kcal/mol

CC1NC([N:2](C)[CH3:3])=[N:1]1 → CC1N/C(=[N:2]\C)[N:1]1[CH3:3] ([1,3] shift of a group): broken N2–C3; formed N1–C3; energy change -1.0 kcal/mol

C[S+](C)[CH2-:3].O=[CH:1][Br:2] → C[S+](C)[CH2:3][CH:1]=O.[Br-:2] (substitution at carbon): broken C1–Br2; formed C1–C3; energy change -41.2 kcal/mol

CC(=C=S)[C@@]12[CH2:1]C=C[C@:2]1(C)[S:3]2 → CC(=C=S)C1([SH:3])[CH:1]=CC=[C:2]1C (rearrangement): broken C1–H4, C2–S3; formed S3–H4; energy change 3.1 kcal/mol

CC(=C=S)[C@@]12CC=C[C@:1]1([CH3:2])[S:3]2 → CC(=C=S)C1([SH:3])CC=C[C:1]1=[CH2:2] (rearrangement): broken C1–S3, C2–H4; formed S3–H4; energy change 4.7 kcal/mol

CC(=[C:1]=S)[C@@:2]12CC=C[C@:3]1([CH3:4])S2 → C/C([CH:1]=S)=[C:2]1\CC=C[C:3](=[CH2:4])S1 (rearrangement): broken C2–C3, C4–H5; formed C1–H5; energy change -6.0 kcal/mol

CC(=C=S)[C@@:1]12[CH2:2]C=C[C@:3]1(C)[S:4]2 → CC(=C=S)[C:1](/[C:3](C)=C\C=[CH2:2])=[S:4] (rearrangement): broken C1–C2, C3–S4; energy change 8.1 kcal/mol

CC(=C=S)[C@:1]12S[C@@:3]1(C)C=C[CH2:2]2 → CC(=C=S)[CH:1]1S[C:3](C)=CC=[CH:2]1 (rearrangement): broken C1–C3, C2–H4; formed C1–H4; energy change -3.1 kcal/mol